Calculated reaction energies (gas phase, no zero-point energy; products apart; machine-learned potential, ±0.7 kcal/mol)

CC/[CH:1]=C(/C(=[S:3])[NH:4]CC)[OH:2]>>CC[CH2:1]C(/C([SH:3])=[N:4]/CC)=[O:2]
broken O2–H5, N4–H6; formed C1–H6, S3–H5
energy change 3 kcal/mol

CCN[C:3](/C(=[CH:1]/CC)[OH:2])=[S:4]>>CCN[C@:3]1([SH:4])C(=[O:2])[C@H:1]1CC
broken O2–H5; formed C1–C3, S4–H5
energy change 39 kcal/mol

CCNC(=S)/C(=[CH:1]/CC)[OH:2]>>CCNC(=S)C([CH2:1]CC)=[O:2]
broken O2–H3; formed C1–H3
energy change -8 kcal/mol

CCNC(=S)/C(=C/[CH2:2][CH3:1])[OH:3]>>CCNC(=S)C(C=[CH2:2])=[O:3].[CH4:1]
broken C1–C2, O3–H4; formed C1–H4
energy change 13 kcal/mol